Loss of acetylene: 8 computed examples (gas phase, electronic energies; products apart; closed-shell steps only; ±0.6 kcal/mol)

reaction energy in kcal/mol
C#CO/C(N)=C(\C)C(=C)OC → C#C.C=C(OC)C(=C)C(N)=O: -13
C#CP(S)C(N)CC → C#C.CCC(N)P=S: 24
C=CSC(=C)N(C)C=N → C#C.CC(=S)N(C)C=N: 25
C=CC(C)(Br)C=C=CF → C#C.C/C(Br)=C\C=C\F: 21
C#C[C@H](C)N[C@@H](C)O → C#C.C/C=N/C(C)O: 21
C#CC(C)N → C#C.CC=N: 21
C#CC1(O)CCC(CBr)=N1 → C#C.OC1=N/C(=C\Br)CC1: 16
C=CCC1CC1 → C#C.CC1CC1: 38